Isomers by computed energy, kJ/mol (gas phase, no zero-point energy; best shapes found; machine-learned potential, ±2 kJ/mol)

isomer,energy
O=C1CC=C1CCF,0
C=CC(=C=O)CCF,2
O=C1CC/C1=C\CF,6
C/C=C1/C(=O)C1CF,114

isomer,energy
CB(O)CN=C=N,0
CB1CN1/C=[NH+]/[O-],360
CB1CN=C1NO,376
C[B-]1=NC/C1=[NH+]\O,392
C=B/C(=N\C)NO,461

isomer,energy
CC1C=CC(=S)C1,0
C=C(C)/C=C\C=S,89
CC(C)=CC=C=S,92
CC1(C)C=CC1=S,104
C=C(C)C1C=C1S,225

isomer,energy
C/C(=C/N)C(O)NO,0
C[C@]1(CN)[C@@H](O)N1O,50
CC1(CN)C(O)[NH+]1[O-],124